Isomers by computed energy, kJ/mol (gas phase, electronic energies; best shapes found)

CCON1CO[SiH2]CC1C < CC1(C)CCON1CO[SiH3] < C=C(C)N(CO[SiH3])OCC
0, 46 ± 3, 110 ± 3

O=C1CC(O)CP1 < C=C(O)CC(=O)P < C=C(O)CC(O)=P < C=C(O)CC1OP1 ≈ O=C1CC(O)(P)C1 < C=C(O)/C=C(/O)P < C=C1CC(O)(P)O1
0, 67 ± 2, 94 ± 2, 95 ± 2, 95 ± 2, 108 ± 2, 139 ± 2

C#C/C=C(/Cl)C(=C)OC < COC1=C(Cl)C=C=CC1 < COC1CC#CC=C1Cl < COC12CC=C1C=C2Cl
0, 50 ± 3, 110 ± 3, 158 ± 3

CNC1=C(Cl)C=NC(Cl)C1 < C/N=C1/CC(Cl)NC=C1Cl < C=NC1=C(Cl)CNC(Cl)C1
0, 13 ± 3, 29 ± 3

O=C(C/C=C/C[N+](=O)[O-])OO < C=CC(CC(=O)OO)ON=O < O=NOC/C=C/CC(=O)OO < O=[N+](O)C/C=C/C=C(\[O-])OO
0, 7 ± 3, 10 ± 3, 170 ± 9

C=C1CN(C(C)N)CC1=O < C=C1CN(C(C)N)C=C1O < CC1=C([O-])C=[N+](C(C)N)C1 < C=C1C=[N+]([C@@H](C)N)C[C@@H]1[O-]
0, 34 ± 3, 65 ± 3, 196 ± 3

C=C(O)C(N)=S < C=C([O-])C(=[NH2+])S < N/C(S)=C1\CO1
0, 127 ± 2, 207 ± 2

CC1=C(CO)OC/C1=C/Br < CO/C(=C\O)C(C)=C=CBr < CO/C(=C/O)C(C)=C=CBr < CC1=C=C(Br)COC1CO < CO/C(CO)=C(/C)C#CBr < CO[C@@]1([C@H](C)C#CBr)CO1
0, 127 ± 3, 142 ± 3, 175 ± 3, 185 ± 3, 218 ± 3

C=C1CC[C@@H](C)[C@@H](C)O1 < C=CCCC(C)C(C)=O < C=CC(C)CCC(C)=O
0, 6 ± 2, 8 ± 2

[BH2-]1C=[NH+]CC1 < BC1CCN1 < [BH3-]C1C=[NH+]C1
0, 108 ± 1, 181 ± 1